Computed barriers and reaction energies (gas phase, electronic energies; products apart; from a machine-learned potential, ±0.7 kcal/mol)

reactant: CC(C[NH2:1])C(Cl)=[C:2]=C[CH2:3][Cl:4]
product: CC1C[NH:1][C:2](C=[CH2:3])=C1Cl.[ClH:4]
bonds: broken N1–H5, C3–Cl4; formed N1–C2, Cl4–H5
barrier: 28.8 kcal/mol
reaction energy: -14.8 kcal/mol

reactant: C[CH:1](C(Cl)=[C:4]=CCCl)[CH2:2][NH2:3]
product: C/[CH:1]=C(Cl)\[CH:4]=C\CCl.[CH2:2]=[NH:3]
bonds: broken C1–C2, N3–H5; formed C4–H5
barrier: 45.2 kcal/mol
reaction energy: +7.1 kcal/mol

reactant: NC[CH:2]([CH3:1])[C:3](Cl)=C=[CH:4]CCl
product: ClC[CH2:4]C#[C:3]Cl.NC[CH:2]=[CH2:1]
bonds: broken C1–H5, C2–C3; formed C4–H5
barrier: 63.5 kcal/mol
reaction energy: +33.7 kcal/mol